Easiest reactions found, calculated (electronic energies, gas phase; reactants and products apart; closed-shell steps only; machine-learned potential)

reactant: CCC1(O)N=NCO1
product: CCC(=O)OC.N#N
barrier: 28.9 ± 0.6 kcal/mol
reaction energy: -53.2 ± 0.6 kcal/mol

reactant: CCC1(O)N=NCO1
product: CCC(=O)/N=N\CO
barrier: 43.2 ± 0.6 kcal/mol
reaction energy: 13.3 ± 0.6 kcal/mol

reactant: CCC1(O)N=NCO1
product: CCC1(O)[N-][NH+]=CO1
barrier: 57.3 ± 0.6 kcal/mol
reaction energy: 17.7 ± 0.6 kcal/mol

reactant: CCC1(O)N=NCO1
product: CCc1nnco1.O
barrier: 59.6 ± 0.6 kcal/mol
reaction energy: -8.9 ± 0.6 kcal/mol

reactant: CCC1(O)N=NCO1
product: C/C=C(O)/N=N\CO
barrier: 64.8 ± 0.6 kcal/mol
reaction energy: 29.5 ± 0.6 kcal/mol

reactant: CCC1(O)N=NCO1
product: CC.Oc1nnco1
barrier: 71.3 ± 0.6 kcal/mol
reaction energy: 0.9 ± 0.6 kcal/mol

reactant: Cc1ooo[pH]c1F.ON1C/C1=C/S
product: C[C@H]1OOOP[C@]1(F)[C@]1(C=S)CN1O
barrier: 22.6 ± 1.0 kcal/mol
reaction energy: -39.0 ± 1.0 kcal/mol

reactant: Cc1ooo[pH]c1F.ON1C/C1=C/S
product: Cc1ooop([C@H](S)[C@@H]2CN2O)c1F
barrier: 27.7 ± 1.0 kcal/mol
reaction energy: -46.4 ± 1.0 kcal/mol

reactant: COC1=C(Cl)C(C)=C=NC1
product: C=C(OC)/C(Cl)=C(/C)C#N
barrier: 11.7 ± 2.1 kcal/mol
reaction energy: -47.5 ± 0.7 kcal/mol

reactant: COC1=C(Cl)C(C)=C=NC1
product: COC1C=N[C]C(C)=C1Cl
barrier: 47.5 ± 0.7 kcal/mol
reaction energy: 9.2 ± 0.7 kcal/mol

reactant: COC1=C(Cl)C(C)=C=NC1
product: COC1=CN=C2[C@H](C)[C@@]12Cl
barrier: 63.1 ± 2.1 kcal/mol
reaction energy: -1.4 ± 0.7 kcal/mol

reactant: N[C@]12C[C@H]1[C@H]2Cl.O=CPF
product: O[C@H](N[C@]12C[C@H]1[C@H]2Cl)PF
barrier: 27.6 ± 0.7 kcal/mol
reaction energy: -16.0 ± 0.7 kcal/mol

reactant: CC[SiH2]OC1OCCCO1
product: CC[SiH2]O[C]OCCCO
barrier: 62.8 ± 0.7 kcal/mol
reaction energy: 36.7 ± 0.7 kcal/mol

reactant: CC[SiH2]OC1OCCCO1
product: CC=[SiH2].OC1OCCCO1
barrier: 82.2 ± 0.7 kcal/mol
reaction energy: 72.7 ± 0.7 kcal/mol

reactant: CC[SiH2]OC1OCCCO1
product: CCCOC(=O)O[SiH2]CC
barrier: 86.5 ± 0.7 kcal/mol
reaction energy: -23.8 ± 0.7 kcal/mol

reactant: C=CCB(O)OC#N
product: C=CCB=O.N=C=O
barrier: 37.5 ± 0.6 kcal/mol
reaction energy: 17.2 ± 0.6 kcal/mol

reactant: C=CCB(O)OC#N
product: C=CCB(O)N=C=O
barrier: 42.3 ± 0.6 kcal/mol
reaction energy: -19.2 ± 0.6 kcal/mol

reactant: C=CCB(O)OC#N
product: C=C1CB(O)OC1=N
barrier: 84.0 ± 0.6 kcal/mol
reaction energy: -19.9 ± 0.6 kcal/mol

reactant: C=CCC(N)=O.NC(F)C=C=O
product: NC(=O)CCCC(=O)/C=C(/N)F
barrier: 42.3 ± 0.9 kcal/mol
reaction energy: -33.3 ± 0.8 kcal/mol

reactant: C=CCC(N)=O.NC(F)C=C=O
product: CC(CC(N)=O)C(=O)/C=C(/N)F
barrier: 44.4 ± 0.9 kcal/mol
reaction energy: -34.1 ± 0.8 kcal/mol

reactant: C=NC(O)CN=N
product: C=NC=O.C=NN
barrier: 31.6 ± 0.5 kcal/mol
reaction energy: 10.7 ± 0.5 kcal/mol

reactant: C=NC(O)CN=N
product: NN1CN=C(O)C1
barrier: 52.1 ± 0.5 kcal/mol
reaction energy: -20.1 ± 0.5 kcal/mol

reactant: C=NC(O)CN=N
product: OC1=NCNNC1
barrier: 52.2 ± 0.5 kcal/mol
reaction energy: -23.0 ± 0.5 kcal/mol

reactant: C=NC(O)CN=N
product: C=NC(O)/C=N\N
barrier: 70.3 ± 0.5 kcal/mol
reaction energy: -3.0 ± 0.5 kcal/mol